Computed reactant, transition state and product (electronic energies, gas phase; ±3 kJ/mol)

NC[C@H]1N[C@@H]1c1cccs1 → NC[CH-]/[NH+]=C/c1cccs1 (ring opening)

Reactant (Å):
C -1.2 -0.3 0.5
N -0.2 -1.3 1.0
C 0.0 -0.6 -0.3
C -2.5 -0.9 0.1
N -2.4 -2.2 -0.5
C 1.1 0.4 -0.4
C 1.5 1.3 0.6
C 2.6 2.1 0.1
C 3.0 1.8 -1.2
S 2.0 0.5 -1.8
H -1.2 0.7 1.0
H 0.4 -0.9 1.7
H -0.1 -1.3 -1.1
H -3.1 -0.9 1.0
H -3.0 -0.2 -0.6
H -3.3 -2.6 -0.7
H -1.9 -2.8 0.1
H 1.1 1.4 1.5
H 3.1 2.9 0.7
H 3.8 2.3 -1.8

Transition state (Å), 166 kJ/mol above it:
C -1.7 -0.1 0.3
N -0.5 -0.7 0.7
C 0.3 -0.5 -0.4
C -2.9 -0.9 0.3
N -2.7 -2.2 -0.4
C 1.4 0.4 -0.5
C 1.9 1.2 0.6
C 3.0 1.9 0.2
C 3.4 1.6 -1.1
S 2.4 0.5 -1.9
H -1.6 0.9 -0.1
H -0.1 -0.6 1.6
H -0.0 -1.1 -1.3
H -3.2 -1.0 1.4
H -3.7 -0.3 -0.2
H -3.6 -2.8 -0.2
H -2.0 -2.6 0.1
H 1.4 1.2 1.5
H 3.6 2.5 0.9
H 4.3 2.1 -1.6

Product (Å), at 80 kJ/mol:
C -2.1 -0.4 -0.4
N -0.8 -0.1 -0.3
C 0.1 0.3 -1.2
C -2.8 -1.1 0.7
N -2.9 -2.5 0.4
C 1.4 0.8 -0.8
C 1.8 1.2 0.5
C 3.2 1.6 0.6
C 3.8 1.4 -0.6
S 2.8 0.8 -1.8
H -2.5 -0.3 -1.4
H -0.4 -0.2 0.6
H -0.1 0.3 -2.2
H -2.2 -0.9 1.6
H -3.7 -0.6 0.8
H -3.4 -2.9 1.2
H -2.0 -2.9 0.3
H 1.1 1.4 1.3
H 3.6 1.9 1.5
H 4.9 1.6 -0.8

Changing bonds at start, saddle and product (Å; atoms numbered as listed): C1–C3 1.48, 2.11, 2.45